Computed barriers for different R in [R]C=CCCl with vinyl alcohol (addition) (gas phase, no zero-point energy; relative to separate molecules; lowest routes found; machine-learned potential, ±3 kJ/mol)

R = ethyl: C=CO.CC/C=C/CCl → CCC(CC=O)CCCl

R,barrier relative to R = H / kJ/mol,reaction energy / kJ/mol
cyclobutyl,-5,-133
dihydroxyboryl,-1,-119
hydroxymethyl,-1,-134
H,0,-140
fluoromethyl,+1,-140
methoxy,+1,-118
hydroxy,+3,-142
carboxy,+4,-131
cyanomethyl,+4,-142
dimethylphosphino,+8,-126
ethyl,+9,-128
ethynyl,+14,-120
isopropenyl,+16,-116
(R = H: 115 kJ/mol)